Calculated reactions, lowest barriers found (gas phase, no zero-point energy; reactants and products apart; machine-learned potential)

CC#CSC(C)NOC

| product | barrier (eV) | reaction energy (eV) |
|---|---|---|
| C/C=N/OC.CC=C=S | 1.09 ± 0.03 | 0.01 ± 0.03 |
| C=CNOC.CC=C=S | 1.83 ± 0.03 | 0.67 ± 0.03 |
| CONC(C)C(C)=C=S | 1.89 ± 0.03 | -0.49 ± 0.03 |
| CC#CSC(C)=N.CO | 2.61 ± 0.03 | -1.13 ± 0.03 |
| CC#CSC(NC)OC | 3.85 ± 0.03 | -1.16 ± 0.03 |

* * *

C#CC(C)(F)F.CC/C=N/C

| product | barrier (eV) | reaction energy (eV) |
|---|---|---|
| C=NC(/C=C/C(C)(F)F)CC | 1.29 ± 0.03 | -1.74 ± 0.03 |
| C=NC(CC)C(=C)C(C)(F)F | 1.41 ± 0.03 | -1.67 ± 0.03 |
| C/C=C/N(C)/C=C/C(C)(F)F | 1.48 ± 0.03 | -1.76 ± 0.03 |
| C#CC(F)(F)CC(CC)NC | 3.71 ± 0.03 | -0.55 ± 0.03 |

* * *

C/C(=C/C(N)O)CN

| product | barrier (eV) | reaction energy (eV) |
|---|---|---|
| C/C(=C/C=O)CN.N | 1.83 ± 0.02 | 0.35 ± 0.02 |
| C/C(=C/C=N)CN.O | 2.44 ± 0.02 | 0.45 ± 0.02 |

* * *

NC1CCC=CN1S

| product | barrier (eV) | reaction energy (eV) |
|---|---|---|
| N=CCCC/C=N/S | 2.06 ± 0.02 | 0.52 ± 0.02 |
| C=C/C=N/S.C=CN | 2.23 ± 0.02 | 1.52 ± 0.02 |
| NC1CC=CC=N1.S | 2.43 ± 0.09 | 0.35 ± 0.02 |
| NC1CCCC=[N+]1[S-] | 2.53 ± 0.03 | -0.04 ± 0.02 |
| N=CCC/C=C\NS | 2.76 ± 0.02 | 0.62 ± 0.02 |
| CC/C=C\N(S)C=N | 4.30 ± 0.02 | 0.65 ± 0.03 |

* * *

N/C=C(Br)\C=N\O

| product | barrier (eV) | reaction energy (eV) |
|---|---|---|
| N=C/C(Br)=C\NO | 0.78 ± 0.02 | 0.49 ± 0.02 |
| N#C/C(Br)=C\N.O | 2.71 ± 0.02 | -1.19 ± 0.02 |

* * *

ClCS[SiH2]Cl.O=C=C1OCO1

| product | barrier (eV) | reaction energy (eV) |
|---|---|---|
| ClCS[SiH2]OC(Cl)=C1OCO1 | 0.77 ± 0.03 | -1.36 ± 0.03 |